Ring closure (ring of 4), calculated reaction energy (electronic energies, gas phase; closed-shell steps only)

reaction energy in kcal/mol
C/C(C#CN=O)=N/C=S | CC1(C#CN=O)N=CS1 | 3.7 ± 0.6
C=C/C=C/COO | OOCC1C=CC1 | 10.4 ± 0.3
O=C/C=C/COO | OOCC1C=CO1 | 26.1 ± 0.3
C#CC(Cl)N(C)NC | CN[N+]1(C)C=[C-]C1Cl | 50.4 ± 0.6
C=C1SC(F)=NN(C)C1=O | CN1N=C(F)SC2=C1OC2 | 50.1 ± 0.7
CCC#CN=C=C=S | CCC1=C=NC1=C=S | 48.9 ± 2.1